[1,2] shift of a group, calculated (gas phase, electronic energies; closed-shell steps only)

barrier, reaction energy in kcal/mol
C[N+](C)([O-])CCCO | CON(C)CCCO | 64.4 ± 0.6 | -5.8 ± 0.6
C[N+](C)([O-])CCC(=O)O | CON(C)CCC(=O)O | 62.1 ± 0.7 | -9.7 ± 0.6
C[N+](C)([O-])CCC(F)(F)F | CN(C)OCCC(F)(F)F | 62.6 ± 0.7 | -10.7 ± 0.7
C=C1CC(ON)=CC1C | C=C1CC([NH2+][O-])=CC1C | 79.9 ± 2.1 | 21.9 ± 0.6
CCCC[N+](C)(C)[O-] | CCCCON(C)C | 61.0 ± 0.6 | -10.2 ± 0.6
C[N+](C)([O-])CCN | CON(C)CCN | 64.2 ± 0.5 | -7.8 ± 0.5
C[N+](C)([O-])CCCC(=O)O | CN(C)OCCCC(=O)O | 62.5 ± 0.8 | -9.7 ± 0.7
C[N+](C)([O-])CCC=O | CN(C)OCCC=O | 60.4 ± 0.6 | -9.5 ± 0.6
C[N+](C)([O-])CCc1ccc(Cl)cc1 | CN(C)OCCc1ccc(Cl)cc1 | 61.9 ± 0.9 | -10.4 ± 0.9
O=NC1=CCC1=S | [O-][N+]#CC1CC1=S | 41.9 ± 2.1 | 4.5 ± 2.1
CC(=O)CC[N+](C)(C)[O-] | CON(C)CCC(C)=O | 66.3 ± 0.7 | -7.5 ± 0.6
C[N+](C)([O-])CCO | CN(C)OCCO | 66.0 ± 0.5 | -5.5 ± 0.5
C[N+](C)([O-])CCCl | CON(C)CCCl | 62.8 ± 0.6 | -9.8 ± 0.5
C[N+](C)([O-])CCF | CN(C)OCCF | 59.2 ± 0.5 | -8.9 ± 0.5